Isomers by computed energy, kcal/mol (electronic energies, gas phase; best shapes found)

isomer,energy
CC[SiH]1C=C(CCl)CC1,0.0
CC[SiH](C#CCCl)CC,23.9 ± 0.6
C=C=C(Cl)[SiH](CC)CC,28.2 ± 0.6
CC[SiH]=C=C(CC)CCl,50.0 ± 0.6

isomer,energy
C[C@H]1C(Br)=CO[C@H]1N,0.0
CC/C(Br)=C\OC=N,8.9 ± 0.6
C[C@@H]1[C@H](N)[C@]1(Br)C=O,11.4 ± 0.6

isomer,energy
O=C=CC(S)CC=O,0.0
O=CCC1S/C1=C/O,8.8 ± 0.6
OC1=C=C(S)CCO1,26.4 ± 0.6
O=CCC(S)C#CO,31.4 ± 0.6
O=C1CC2[SH+][C-]2C1O,48.9 ± 0.6

isomer,energy
C=CNC(C)(SO)C(=O)S,0.0
CC1(SO)NCCOC1=S,0.2 ± 0.7
CC(C=S)(NCC=O)SO,10.0 ± 0.7
C[C@]12NCCO[C@@]1(S)OS2,12.2 ± 0.7
C=NC(C)(SO)C(=S)OC,13.9 ± 0.7
C[C@]1(SO)N2CCO[C@@]21S,24.6 ± 0.7

isomer,energy
O=C=NC/C=C\Oc1ccccc1,0.0
C=CC(OC#N)Oc1ccccc1,22.7 ± 0.9
N#CO/C=C\CC1C=CC=CC1=O,36.8 ± 0.9

isomer,energy
CC[C@H](C)[C@](C)(F)C(C)=O,0.0
CCC1(F)CCOC1(C)C,3.8 ± 0.7
C/C=C(\F)C(C)(C)OCC,23.0 ± 0.7

isomer,energy
CN1CNC1=C=C=O,0.0
C=NC(=N)C#COC,25.2 ± 0.6
COC#CC1=NCN1,34.6 ± 0.6
C(=C1NCN1)=C1CO1,46.4 ± 0.6

isomer,energy
Cl[C@H]1CC[C@@H]2[SiH2]CC=C12,0.0
Cl[C@H]1CC[C@H]2[SiH2]CC=C12,0.4 ± 0.6
CCC(Cl)C1=C[SiH2]C=C1,11.0 ± 0.6
CCC(Cl)C1=CC=[SiH]C1,29.1 ± 0.6
CCC(Cl)C1=CC[SiH]=C1,29.9 ± 0.6

isomer,energy
C=C1C=CC(OC#N)C1,0.0
C#CCC(C=C)OC#N,36.4 ± 0.6
C[C@H]1C=C=C[C@@H]1OC#N,67.2 ± 2.1

isomer,energy
NCSSC=O,0.0
O=CNSCS,5.2 ± 0.4
NSCSC=O,9.1 ± 0.4
OC1NSCS1,11.0 ± 0.4
NC1OSCS1,18.0 ± 0.4
NSCOC=S,22.1 ± 0.4